Loss of propene, calculated barrier and reaction energy (gas phase, no zero-point energy; products apart, ions in contact; closed-shell steps only; from a machine-learned potential)

barrier, reaction energy in kcal/mol
C/C=C(\N)N(C)C(C)C | C=CC.CC/C(N)=N/C | 52.5 ± 0.7 | +9.3 ± 0.6
C=CCC(C)OCC | C=CC.C=COCC | 60.3 ± 0.4 | +21.2 ± 0.3
C=C(C)O[SiH2]CN | C=CC.NC[SiH]=O | 81.8 ± 0.5 | +29.4 ± 0.5
C=CCC1(C)C/C1=N\C | C=C1C/C1=N\C.C=CC | 64.9 ± 0.6 | +35.1 ± 0.6
COC/[N+](C)=C\C(C)C | C=CC.C=[N+](C)COC | 91.1 ± 0.6 | +29.0 ± 0.6
C/C=C(\N)N(C)C(C)C | C/C=C(\N)NC.C=CC | 72.1 ± 0.6 | +19.0 ± 0.6
C=CCOC1CSS1 | C=CC.O=C1CSS1 | 40.8 ± 0.6 | -9.0 ± 0.6
C=CCC1(C)CCN1S | C=CC.CC1=CCN1S | 64.8 ± 0.7 | +27.6 ± 0.6